Substituent effects on [R]CC#N with cyclopentadiene (addition), computed (gas phase, electronic energies; relative to separate molecules; lowest routes found; ±0.7 kcal/mol)

R = vinyl: C1=CCC=C1.C=CCC#N → C=CC=C=NC1C=CCC1

barrier, kcal/mol
C1=CCC=C1.N#CCC(F)(F)F → FC(F)(F)C=C=NC1C=CCC1: 38.1
C1=CCC=C1.CC#N → C=C=NC1C=CCC1: 43.8
C1=CCC=C1.N#CCN → NC=C=NC1C=CCC1: 42.1
C1=CCC=C1.N#CCCF → FCC=C=NC1C=CCC1: 41.3
C1=CCC=C1.C=CCC#N → C=CC=C=NC1C=CCC1: 35.9